Easiest calculated reactions found for COC1C=CCC1, by partner (electronic energies, gas phase; relative to separate molecules; machine-learned potential, ±0.6 kcal/mol)

| partner | products | barrier (kcal/mol) | reaction energy (kcal/mol) |
|---|---|---|---|
| dimethylborane | CO[C@@H]1CC[C@H](B(C)C)C1 | 2 | -31 |
| cyclopentadiene | CO[C@@H]1CC[C@H]2[C@@H]1[C@@H]1C=C[C@H]2C1 | 20 | -27 |
| phosphaethene | CO[C@@H]1CC=C[C@H]1CP | 21 | -26 |
| hydrogen cyanide | CO[C@@H]1CC=C[C@H]1C=N | 36 | -9 |
| dimethylamine | CO[C@@H]1CC[C@H](N(C)C)C1 | 46 | -19 |
| ethanol | CCO[C@@H]1CC[C@@H](OC)C1 | 50 | -16 |